Addition, calculated barrier and reaction energy (gas phase, no zero-point energy; relative to separate molecules; closed-shell steps only; machine-learned potential)

(barrier, reaction energy; kcal/mol)
- N=CCCC(=O)O.Oc1ccccc1 → N[C@H](CCC(=O)O)[C@@H]1C=CC=CC1=O: 21.6 ± 1.0, 0.0 ± 1.0
- C=[N+]=[N-].CCC(C)=N → C=NNCC(=N)CC: 55.9 ± 0.6, -13.9 ± 0.6
- C=CCNCS.O=CC1=[PH]=C1 → O=C=C1PC1CCCNCS: 32.9 ± 0.8, -37.7 ± 0.8
- N=CCc1ccccc1.P → N=CC[C@H]1C=CC=C[C@@H]1P: 90.3 ± 0.9, 10.5 ± 0.7
- CC(C)=C1BC1.CC(O)C#N → CC(C)=C1CB1/N=C/C(C)O: 11.2 ± 0.8, -37.2 ± 0.8
- C=CN(C)C.N=CCF → CC(/N=C/CF)N(C)C: 46.0 ± 0.6, -17.2 ± 0.6
- COC(=O)C(C)=N.N → COC(=O)C(C)(N)N: 45.8 ± 0.6, -12.4 ± 0.6
- C#N.N=CCCO → N=CC(=N)CCO: 97.2 ± 0.6, -10.6 ± 0.5
- C1=CCC=C1.N=CCN → N/C=C/NC1C=CCC1: 37.8 ± 0.6, -12.1 ± 0.6
- C1=CCC=C1.CC(=N)c1ccc(N)cc1 → CC(=N)c1ccc(N)cc1C1C=CCC1: 52.0 ± 1.1, -17.9 ± 1.1
- CC(N)(Cl)C=N.NC(=O)C(=O)O → C[C@](N)(Cl)[C@H](N)OC(=O)C(N)=O: 16.9 ± 0.8, -13.1 ± 0.8
- C#[N+][O-].N=CCCO → N=CCCO/C=N\O: 30.5 ± 0.6, -24.2 ± 0.6
- CC(=N)Cl.NO → CC(N)(Cl)ON: 41.2 ± 0.4, -16.9 ± 0.4
- CC(C)(C)CC=N.NO → CC(C)(C)CC(N)ON: 32.9 ± 0.6, -17.6 ± 0.6
- C#CCC(C)=N.c1cc[nH]c1 → C#CC/C(C)=N/C1C=CCN1: 63.5 ± 2.1, 8.7 ± 0.8
- CC(=N)C(=O)O.[SiH4] → CC(N)([SiH3])C(=O)O: 42.2 ± 0.5, -21.0 ± 0.5
- C=CN(C)C.N=CCC1CC1 → CC(N/C=C/C1CC1)N(C)C: 32.7 ± 0.8, -14.8 ± 0.8
- C=CCC=N.P → CC(P)CC=N: 46.3 ± 0.4, -25.6 ± 0.4
- C#CC(C)=N.C#N → C#C/C(C)=N/C=N: 51.3 ± 0.5, -6.4 ± 0.5
- BO.CC(=N)CCO → CC(CCO)NBO: 15.8 ± 0.6, -49.2 ± 0.6
- BO.CS(=O)CC=N → C[S+](O)/C=C/N[BH2-]O: 46.1 ± 0.6, 0.9 ± 0.6
- C1=CCC=C1.CC(=N)NC(C)=O → CC(=O)/N=C(/C)NC1CC=CC1: 48.6 ± 0.8, -16.1 ± 0.8
- C=COC.CC=N → C/C=N\CCOC: 57.2 ± 0.5, -13.6 ± 0.5
- C=CN(C)C.CC(=N)CCl → C/C(=C/Cl)NCCN(C)C: 51.1 ± 0.7, -12.8 ± 0.7
- COC(=O)C(C)=N.S → COC(O)(S)C(C)=N: 39.8 ± 0.6, 2.9 ± 0.6